Calculated reaction path (gas phase, electronic energies; ±0.8 kcal/mol)

O=C1CN[C@@](O)(Cl)[C@H]1CCO → Cl.O=C1CNC(=O)C1CCO (loss of hydrogen chloride)

21
reactant, positions in Å
O 1.114 1.447 1.430
C 1.200 0.633 0.548
C 2.482 -0.070 0.121
N 2.048 -0.867 -1.017
C 0.695 -1.193 -0.844
O 0.185 -1.715 -2.005
Cl 0.477 -2.511 0.493
C 0.068 0.097 -0.313
C -1.296 0.023 0.342
C -1.950 1.386 0.436
O -3.255 1.184 0.957
H 2.835 -0.669 0.966
H 3.249 0.651 -0.153
H 2.622 -1.667 -1.243
H -0.635 -2.171 -1.797
H 0.026 0.742 -1.201
H -1.218 -0.410 1.337
H -1.950 -0.627 -0.245
H -1.361 2.036 1.085
H -2.001 1.844 -0.558
H -3.627 2.036 1.185

21
transition state, 10.1 kcal/mol above the reactant
O 1.165 1.587 1.302
C 1.211 0.725 0.470
C 2.453 -0.103 0.150
N 1.997 -0.933 -0.955
C 0.696 -0.940 -1.078
O 0.088 -1.747 -1.916
Cl 0.271 -2.789 0.675
C 0.078 0.261 -0.437
C -1.284 0.083 0.221
C -1.966 1.418 0.438
O -3.244 1.140 0.985
H 2.697 -0.736 1.005
H 3.298 0.524 -0.121
H 2.514 -1.739 -1.275
H -0.120 -2.525 -1.319
H -0.012 0.999 -1.249
H -1.168 -0.448 1.162
H -1.906 -0.539 -0.423
H -1.372 2.038 1.113
H -2.064 1.947 -0.518
H -3.628 1.960 1.296

21
product, -13.8 kcal/mol relative to the reactant
O 1.256 2.006 0.798
C 1.162 0.899 0.338
C 2.214 -0.192 0.515
N 1.643 -1.306 -0.206
C 0.445 -1.075 -0.784
O -0.205 -1.886 -1.432
Cl 1.413 -4.413 -1.426
C 0.016 0.347 -0.490
C -1.340 0.387 0.218
C -1.894 1.790 0.335
O -3.150 1.676 0.987
H 2.355 -0.402 1.575
H 3.164 0.141 0.095
H 2.085 -2.209 -0.294
H 0.578 -3.401 -1.534
H -0.044 0.897 -1.433
H -1.256 -0.049 1.214
H -2.034 -0.231 -0.350
H -1.211 2.425 0.901
H -2.012 2.221 -0.664
H -3.483 2.557 1.166

Bond lengths, start to saddle to product (Å; atoms in order): C5-Cl7 1.89, 2.58, 3.53; O6-H15 0.96, 1.00, 1.71; Cl7-H15 2.57, 2.05, 1.32